Computed reactant, transition state and product (gas phase, no zero-point energy; ±3 kJ/mol)

C#C/C(C=N)=C(/Br)NC → C=C=C(C=N)/C(Br)=N/C ([1,5] hydrogen shift)

16
reactant, positions in Å
C -1.941 -1.093 1.754
N -1.008 -0.811 0.682
C -0.517 0.406 0.354
Br -1.432 1.864 1.119
C 1.691 -1.567 -1.449
C 1.166 -0.567 -1.012
C 0.537 0.600 -0.495
C 1.043 1.909 -0.904
N 2.019 2.133 -1.698
H -2.081 -2.170 1.790
H -1.571 -0.754 2.721
H -2.904 -0.627 1.565
H -0.470 -1.579 0.312
H 2.163 -2.435 -1.838
H 0.534 2.769 -0.479
H 2.412 1.251 -2.029

16
transition state, 172 kJ/mol above the reactant
C -1.766 -1.209 1.604
N -0.834 -0.849 0.557
C -0.609 0.361 0.179
Br -1.558 1.803 0.998
C 1.157 -1.687 -0.832
C 1.103 -0.443 -1.110
C 0.469 0.703 -0.721
C 1.058 2.037 -0.843
N 2.085 2.341 -1.540
H -1.859 -2.291 1.621
H -1.421 -0.861 2.578
H -2.743 -0.770 1.409
H 0.385 -1.551 0.199
H 1.161 -2.607 -1.387
H 0.572 2.837 -0.293
H 2.442 1.516 -2.026

16
product, -2 kJ/mol relative to the reactant
C -2.485 -0.956 1.454
N -1.245 -0.803 0.726
C -0.749 0.315 0.468
Br -1.614 1.973 1.029
C 1.945 -1.623 -0.910
C 1.208 -0.601 -0.584
C 0.523 0.484 -0.281
C 1.048 1.815 -0.698
N 1.992 2.026 -1.524
H -2.752 -2.008 1.474
H -2.371 -0.595 2.477
H -3.285 -0.385 0.983
H 2.715 -1.987 -0.242
H 1.783 -2.146 -1.843
H 0.577 2.676 -0.239
H 2.351 1.143 -1.894

Bond lengths, start to saddle to product (Å; atoms in order): N2–H13 1.01, 1.45, 4.25; C5–H13 2.79, 1.29, 1.08


C=C(O)C(F)(Cl)C[SiH2]C → C=C(O)/C(F)=C/[SiH2]C.Cl (loss of hydrogen chloride)

19
reactant, positions in Å
C -0.211 -1.514 -1.739
C 0.094 -1.676 -0.455
O 1.170 -2.412 -0.061
C -0.631 -0.967 0.658
F -1.771 -0.397 0.177
Cl -1.162 -2.234 1.848
C 0.198 0.077 1.366
Si 0.840 1.482 0.274
C -0.514 2.342 -0.669
H 0.369 -2.021 -2.494
H -1.029 -0.879 -2.030
H 0.967 -2.813 0.792
H 1.060 -0.412 1.821
H -0.404 0.489 2.179
H 1.868 0.948 -0.640
H 1.489 2.429 1.206
H -0.131 3.243 -1.147
H -1.326 2.630 -0.001
H -0.930 1.695 -1.439

19
transition state, 167 kJ/mol above the reactant
C 0.631 -2.638 -1.818
C 0.530 -2.089 -0.592
O 0.939 -2.678 0.533
C 0.126 -0.702 -0.492
F -0.695 -0.279 -1.404
Cl -1.460 -1.590 1.842
C 0.558 0.219 0.496
Si 0.431 2.077 0.145
C -1.283 2.666 0.527
H 1.053 -3.625 -1.930
H 0.331 -2.083 -2.692
H 0.247 -2.453 1.220
H 1.473 -0.147 0.956
H -0.244 -0.044 1.280
H 0.794 2.313 -1.266
H 1.442 2.705 1.016
H -1.380 3.736 0.342
H -1.523 2.474 1.573
H -2.020 2.145 -0.085

19
product, 52 kJ/mol relative to the reactant
C 0.442 -2.753 -1.822
C 0.629 -2.013 -0.726
O 1.106 -2.576 0.423
C 0.429 -0.561 -0.709
F -0.239 -0.111 -1.789
Cl -1.361 -1.284 2.478
C 0.822 0.316 0.221
Si 0.492 2.148 0.107
C -1.284 2.513 0.543
H 0.611 -3.818 -1.786
H 0.143 -2.289 -2.746
H 0.632 -2.211 1.179
H 1.392 -0.101 1.042
H -1.092 -0.458 1.535
H 0.793 2.621 -1.256
H 1.401 2.814 1.062
H -1.496 3.579 0.458
H -1.508 2.209 1.566
H -1.958 1.980 -0.128

Changing bonds at start, saddle and product (Å; atoms numbered as listed): C4–Cl6 1.82, 2.96, 3.73; C7–H14 1.09, 1.15, 2.45; Cl6–H14 2.85, 2.05, 1.28


C#CC[C@@]12C[C@@H]1C2 → C#CCC(=C)C=C

15
reactant, positions in Å
C -1.255 2.898 -0.722
C -0.402 2.062 -0.561
C 0.624 1.033 -0.373
C 0.061 -0.279 0.065
C -0.338 -1.471 -0.737
C 0.719 -1.582 0.317
C -0.019 -0.892 1.422
H -2.004 3.636 -0.861
H 1.346 1.383 0.368
H 1.166 0.901 -1.311
H -1.306 -1.932 -0.564
H -0.004 -1.486 -1.768
H 1.756 -1.853 0.237
H -0.960 -1.311 1.766
H 0.582 -0.426 2.193

15
transition state, 185 kJ/mol above the reactant
C -1.838 2.057 -0.419
C -0.678 1.726 -0.432
C 0.716 1.276 -0.396
C 0.946 0.013 0.375
C -0.150 -1.442 -0.900
C 0.764 -1.463 0.182
C 0.194 -0.687 1.391
H -2.854 2.366 -0.418
H 1.312 2.055 0.085
H 1.098 1.172 -1.412
H -1.076 -0.899 -0.787
H 0.132 -1.774 -1.891
H 1.556 -2.188 0.302
H -0.887 -0.605 1.492
H 0.733 -0.925 2.299

15
product, -111 kJ/mol relative to the reactant
C -2.443 1.178 -0.836
C -1.288 1.211 -0.495
C 0.114 1.248 -0.073
C 0.557 -0.014 0.629
C 0.409 -1.376 -1.446
C 0.676 -1.250 -0.142
C 0.854 0.002 1.935
H -3.460 1.144 -1.137
H 0.260 2.096 0.595
H 0.741 1.419 -0.951
H 0.052 -0.548 -2.042
H 0.529 -2.326 -1.943
H 1.010 -2.116 0.416
H 0.778 0.909 2.520
H 1.175 -0.896 2.443

Bond lengths, start to saddle to product (Å; atoms in order): C4–C5 1.49, 2.22, 2.49; C6–C7 1.50, 1.55, 2.43